Computed reactions, easiest found (gas phase, no zero-point energy; reactants and products apart; closed-shell steps only)

# C=NP(C)CC.ClC1(Cl)CC=N1
  CCP(C)NCC1C=NC1(Cl)Cl   energy change -24.8 ± 0.8 kcal/mol, activation energy 50.6 ± 0.9 kcal/mol

---

# COC(C)(CS)N=C=S
  C=C(CS)OC.N#CS   energy change 29.9 ± 0.6 kcal/mol, activation energy 34.7 ± 0.6 kcal/mol
  CO/C(C)=C\S.N#CS   energy change 30.3 ± 0.6 kcal/mol, activation energy 39.0 ± 0.6 kcal/mol
  COC1(C)CSC(S)=N1   energy change -4.4 ± 0.6 kcal/mol, activation energy 42.3 ± 0.7 kcal/mol
  COC(=S)/N=C(/C)CS   energy change 2.5 ± 0.6 kcal/mol, activation energy 47.4 ± 0.6 kcal/mol
  C/C(CS)=N\C=S.C=O   energy change 29.6 ± 0.6 kcal/mol, activation energy 55.5 ± 0.7 kcal/mol
  COC1(C)CSC(=S)N1   energy change -13.7 ± 0.6 kcal/mol, activation energy 58.3 ± 0.7 kcal/mol
  C=S.CO/C(C)=N/C=S   energy change 32.8 ± 0.6 kcal/mol, activation energy 63.7 ± 0.6 kcal/mol
  CC1(CS)N=C(S)CO1   energy change -6.0 ± 0.6 kcal/mol, activation energy 72.0 ± 0.6 kcal/mol

---

# O=C(F)C(=O)C=S
  O=C(F)C=S.[C-]#[O+]   energy change -2.9 ± 0.5 kcal/mol, activation energy 38.7 ± 0.5 kcal/mol
  O=C(F)C12[CH-][S+]1O2   energy change 17.2 ± 0.5 kcal/mol, activation energy 44.0 ± 2.1 kcal/mol
  O=C(F)C1SC1=O   energy change -7.0 ± 0.5 kcal/mol, activation energy 47.7 ± 0.5 kcal/mol
  O=C(F)[C@]12O[C@@H]1S2   energy change 46.5 ± 0.5 kcal/mol, activation energy 52.0 ± 0.5 kcal/mol
  O=C(F)C(O)=C=S   energy change 2.4 ± 0.5 kcal/mol, activation energy 72.0 ± 2.1 kcal/mol

---

# CN1CCO[C@H]2[C@@H](F)[C@H]21
  CN1CCOC/C1=C\F   energy change -17.8 ± 0.6 kcal/mol, activation energy 64.4 ± 0.7 kcal/mol